Addition, calculated (gas phase, electronic energies; relative to separate molecules; closed-shell steps only; machine-learned potential)

barrier, reaction energy in kcal/mol
F.O=C1C=C(C2CC2)C(=O)N1 → O=C1NC(O)(F)C=C1C1CC1: 34.6 ± 0.8, 4.3 ± 0.8
C#[N+][O-].CS(=O)(=O)CN=C=N → CS(=O)(=O)CN=C=[NH+]/C=N\[O-]: 32.2 ± 0.9, 26.9 ± 2.1
F.O=C1C=C(OC(F)(F)F)C(=O)N1 → O=C1NC(=O)[C@H](OC(F)(F)F)[C@H]1F: 60.4 ± 0.9, -5.6 ± 0.9
N=C=NCS.O → N=C(O)NCS: 40.4 ± 0.4, -22.7 ± 0.4
C=CC(S)C=S.N#CSC1CO1 → N=C(C/C=C(\S)C=S)SC1CO1: 35.0 ± 0.8, -24.1 ± 0.8
C=P.O=C1C=C(CCO)C(=O)N1 → CPOC1=NC(=O)C=C1CCO: 24.6 ± 0.8, -13.0 ± 0.8
CC(=O)OC1=CC(=O)NC1=O.NN → CC(=O)OC1=C(O)NC(=O)C1NN: 68.6 ± 1.0, 4.6 ± 0.9
CC#CCN=C=N.O=P(O)(O)O → C/C(=C\CN=C=N)OP(=O)(O)O: 36.9 ± 0.8, -26.4 ± 0.9
CC(=O)CN=C=N.c1ccoc1 → CC(=O)CN(C#N)C1CC=CO1: 37.0 ± 0.8, -8.2 ± 0.8
CP(C)C1=CC(=O)NC1=O.CS → CSC1(P(C)C)CC(=O)NC1=O: 43.2 ± 0.9, -22.0 ± 0.8
COCN=C=N.c1c[nH]cn1 → COC/N=C(/N)C1C=NC=N1: 36.4 ± 0.8, -7.0 ± 0.8
CCC1=CC(=O)NC1=O.CS → CC[C@H]1C(=O)NC(=O)[C@@H]1SC: 47.9 ± 0.8, -21.2 ± 0.8
N=C=NCCO.O=CO → N#CN(CCO)OCO: 74.4 ± 0.6, 41.7 ± 0.6
C=CC1=CC(=O)NC1=O.F → C/C=C1\C(=O)NC(=O)C1F: 65.5 ± 0.7, -6.6 ± 0.7
N=C=NCC1CC1.c1c[nH]cn1 → N=C(/N=C/C1CC1)C1CN=CN1: 39.0 ± 0.8, -6.9 ± 0.8
Br.COc1ccc(CN=C=N)cc1 → COC1=CCC(Br)(CN=C=N)C=C1: 40.1 ± 1.0, 9.7 ± 1.0
C=P.O=C1C=CC(=O)N1 → O=C1C=CC(OCP)=N1: 36.7 ± 0.6, 5.1 ± 0.6
C#N.C[Si](C)(C)C1=CC(=O)NC1=O → C[Si](C)(C)C1=CC(=O)N=C1OC=N: 34.2 ± 0.9, 15.9 ± 0.9
CS.N=C=NCC=O → CSN([C]N)CC=O: 40.0 ± 0.6, 11.0 ± 0.6
N=C=NCC(F)F.c1c[nH]cn1 → N=C(/N=C/C(F)F)C1NC=CN1: 48.1 ± 0.8, 15.6 ± 0.8
Br.CN(C)C1=CC(=O)NC1=O → CN(C)C1(Br)CC(=O)NC1=O: 5.7 ± 0.8, -14.7 ± 0.8
Cl.O=C1C=C(S)C(=O)N1 → O=C1C=C(S)C([O-])(Cl)[NH2+]1: 30.3 ± 0.6, 27.0 ± 0.6
C=P.CCC1=CC(=O)NC1=O → CCC1=CC(=O)N=C1OCP: 36.6 ± 0.8, 5.8 ± 0.8
C=CO.COCN=C=N → COCN(C#N)C(C)O: 20.2 ± 0.6, -28.5 ± 0.6
C=CC=C.N#CC1=CC(=O)NC1=O → C=CCCOC1=NC(=O)C(C#N)=C1: 49.4 ± 0.9, 4.9 ± 0.9